Calculated reactions, lowest barriers found (electronic energies, gas phase; reactants and products apart; machine-learned potential)

product, reaction energy, barrier (kcal/mol)

**N#CCC([O-])/C=C/[N+](=O)[O-]**
N#CCC(C=O)C=[N+]([O-])[O-]	-15 ± 1	11 ± 1
**C=C1C(=C=NS)C1C**
CC1=C(C2=NS2)C1C	1 ± 1	39 ± 1
C=CC(=C)C#CNS	-12 ± 1	42 ± 1
C=C(C#CN=S)CC	-5 ± 2	50 ± 2
**C=CSC(O)S.O=C=C1CCO1**
C=CS[C@@H](O)SC(=O)[C@H]1CCO1	-51 ± 1	24 ± 1
**CN(C)n1ccc(=O)cc1**
C=NC.O=C1C=CN=CC1	13 ± 1	53 ± 1
CN(C)N1C=C=C(O)C=C1	40 ± 1	61 ± 1
CN(C)N1C=CC(=C=O)C1	34 ± 1	92 ± 1
C#C.CN(C)/N=C/C=C=O	74 ± 1	95 ± 1